Computed reactions, easiest found (electronic energies, gas phase; reactants and products apart; machine-learned potential)

C/C=C/C(C)OC=O
- C=C/C=C/C.O=CO: reaction energy 13.9 ± 0.3 kcal/mol; activation energy 47.8 ± 0.3 kcal/mol
- C/C=C/CC.O=C=O: reaction energy -16.7 ± 0.3 kcal/mol; activation energy 48.0 ± 0.3 kcal/mol
- CC=C=CC.O=CO: reaction energy 27.7 ± 0.3 kcal/mol; activation energy 62.4 ± 0.3 kcal/mol
- C/C=C/C(C)=O.C=O: reaction energy 25.2 ± 0.3 kcal/mol; activation energy 68.4 ± 0.3 kcal/mol
- C/C=C/C(C)O.[C-]#[O+]: reaction energy 11.8 ± 0.3 kcal/mol; activation energy 72.3 ± 0.3 kcal/mol
- CC(=O)CC(C)C=O: reaction energy -4.7 ± 0.3 kcal/mol; activation energy 73.9 ± 0.4 kcal/mol
- C=C[C@@H]1OCO[C@@H]1C: reaction energy 19.4 ± 0.3 kcal/mol; activation energy 89.5 ± 0.3 kcal/mol

C=C1NC1=C=O.C=C1[SiH2]C1F
- C=C1[C@@H](F)[Si@H]1CC1=C(C=O)N1: reaction energy -24.1 ± 0.8 kcal/mol; activation energy 20.7 ± 0.8 kcal/mol
- C=C1[C@@H](F)[Si@@H]1CC1=C(C=O)N1: reaction energy -23.3 ± 0.8 kcal/mol; activation energy 22.2 ± 0.8 kcal/mol
- C=C1[C@@H](F)[Si@@H]1C(=O)C1=C(C)N1: reaction energy -22.1 ± 0.8 kcal/mol; activation energy 30.5 ± 0.8 kcal/mol
- C=C1C(=C=O)N1C[C@@H]1[SiH2][C@@H]1F: reaction energy -28.4 ± 0.8 kcal/mol; activation energy 55.3 ± 0.8 kcal/mol

C=NNC=C=O.CSNC(O)O
- C=NN/C=C(/O)OC(O)NSC: reaction energy -17.1 ± 0.8 kcal/mol; activation energy 28.1 ± 0.9 kcal/mol
- C=NNCC(=O)OC(O)NSC: reaction energy -43.3 ± 0.8 kcal/mol; activation energy 40.0 ± 0.8 kcal/mol

CCOC(=O)C(N)(O)CC
- CCOC([O-])(O)C(=[NH2+])CC: reaction energy 32.3 ± 0.7 kcal/mol; activation energy 38.0 ± 0.7 kcal/mol
- CCC(N)=O.CCO.[C-]#[O+]: reaction energy 14.8 ± 0.7 kcal/mol; activation energy 52.3 ± 0.7 kcal/mol
- C=C.CCC(N)(O)C(=O)O: reaction energy 18.1 ± 0.7 kcal/mol; activation energy 53.8 ± 0.7 kcal/mol
- CCOC(=O)C(=N)CC.O: reaction energy 11.7 ± 0.7 kcal/mol; activation energy 58.3 ± 0.7 kcal/mol
- CC.CCOC(=O)C(=N)O: reaction energy 13.3 ± 0.7 kcal/mol; activation energy 102.7 ± 0.7 kcal/mol

C[C@@]1(C=S)O[C@@H]1O
- CC(O)(C=O)C=S: reaction energy -16.3 ± 0.5 kcal/mol; activation energy 42.3 ± 0.5 kcal/mol
- C/C(=C\S)OC=O: reaction energy -23.2 ± 0.5 kcal/mol; activation energy 43.7 ± 0.5 kcal/mol
- CC(C=S)OC=O: reaction energy -23.9 ± 0.5 kcal/mol; activation energy 44.0 ± 2.1 kcal/mol
- C=C(C=S)C(O)O: reaction energy -12.7 ± 0.5 kcal/mol; activation energy 59.3 ± 0.5 kcal/mol
- CC(=C=S)C(O)O: reaction energy -10.1 ± 0.5 kcal/mol; activation energy 65.7 ± 2.1 kcal/mol

CCC(S)OCO
- CCC=S.OCO: reaction energy 16.0 ± 0.5 kcal/mol; activation energy 40.8 ± 0.5 kcal/mol
- C=O.CCC(O)S: reaction energy 16.9 ± 0.5 kcal/mol; activation energy 49.5 ± 0.5 kcal/mol
- C/C=C\OCO.S: reaction energy 23.8 ± 0.5 kcal/mol; activation energy 59.0 ± 0.5 kcal/mol
- C/C=C/OCO.S: reaction energy 22.3 ± 0.5 kcal/mol; activation energy 60.3 ± 0.5 kcal/mol
- CCC(=O)S.CO: reaction energy 3.6 ± 0.5 kcal/mol; activation energy 76.2 ± 0.5 kcal/mol

CCN(C)BO.CSC12C=C1C2
- CCN(C)BOC1C=C(SC)C1: reaction energy -60.2 ± 0.8 kcal/mol; activation energy 17.7 ± 0.8 kcal/mol
- C#CCC(SC)B(O)N(C)CC: reaction energy -65.8 ± 0.8 kcal/mol; activation energy 58.5 ± 0.9 kcal/mol

C=CC1(C)C=C(F)O1
- C=C/C(C)=C/C(=O)F: reaction energy -42.6 ± 0.6 kcal/mol; activation energy 16.2 ± 0.6 kcal/mol